Substituent effects on [R]C=CC(C)=O with hydrogen sulfide (addition), calculated (electronic energies, gas phase; relative to separate molecules; lowest routes found; machine-learned potential)

R = carboxy: CC(=O)/C=C/C(=O)O.S → CC(=O)C(S)CC(=O)O

barrier, kJ/mol
COC/C=C/C(C)=O.S → COCCC(S)C(C)=O: 203 ± 3
CC(=O)/C=C/c1ccc(C(F)(F)F)cc1.S → CC(=O)C(S)Cc1ccc(C(F)(F)F)cc1: 215 ± 5
CC(=O)/C=C/C(=O)O.S → CC(=O)C(S)CC(=O)O: 204 ± 3
CC(=O)/C=C/c1ccc(C)cc1.S → CC(=O)C(S)Cc1ccc(C)cc1: 217 ± 4
C/C=C/C(C)=O.S → CCC(S)C(C)=O: 206 ± 2